Lowest calculated barriers found (electronic energies, gas phase; relative to separate molecules; machine-learned potential)

# C#[N+][O-].c1ccc(C2CO2)nc1

| product | reaction energy (kJ/mol) | barrier (kJ/mol) |
|---|---|---|
| [O-]/N=C\[n+]1ccccc1C1CO1 | 9 ± 4 | 67 ± 4 |
| O=[N+]=COC/C=C1\C=CC=C[N-]1 | 32 ± 9 | 144 ± 4 |

* * *

# C=[N+](C)[O-].OCc1ccccn1

| product | reaction energy (kJ/mol) | barrier (kJ/mol) |
|---|---|---|
| CN1C[C@@H]2C=C(CO)N=C[C@@H]2O1 | 13 ± 4 | 106 ± 4 |
| CN1C[C@@H]2C=NC(CO)=C[C@@H]2O1 | 8 ± 4 | 108 ± 4 |
| CN(O)Cc1ccc(CO)nc1 | -92 ± 4 | 152 ± 4 |
| CN(O)Cc1cccnc1CO | -93 ± 4 | 158 ± 4 |

* * *

# C/N=C1/N=C(Cl)SC1=O

| product | reaction energy (kJ/mol) | barrier (kJ/mol) |
|---|---|---|
| C=Nc1nc(Cl)sc1O | 8 ± 3 | 159 ± 3 |
| C=[NH+]c1nc(Cl)sc1[O-] | 25 ± 3 | 242 ± 3 |